Computed reactions and their energies (gas phase, electronic energies; reactants and products apart; ±0.6 kcal/mol)

C[CH2:1]C(=O)F.[O+](=[O:2])[O-:3] → C[CH:1](C(=O)F)[O:2]O[OH:3] (addition): broken C1-H4; formed C1-O2, H4-O3; reaction energy -41.7 kcal/mol

CC[C:1](F)=[O:2].[O+](=[O:3])[O-:4] → CC[C:1]1(F)[O:2][O:3]O[O:4]1 ([3+2] cycloaddition): formed C1-O4, O2-O3; reaction energy 14.5 kcal/mol


C[C:1](=O)[F:2].O=CO[OH:3] → C[C:1](=O)[O:3]OC=O.[FH:2] (exchange): broken C1-F2, O3-H4; formed C1-O3, F2-H4; reaction energy -3.0 kcal/mol

C[C:1](F)=[O:2].O=CO[OH:3] → C[C:1](F)([OH:2])[O:3]OC=O (addition): broken O3-H4; formed C1-O3, O2-H4; reaction energy -4.3 kcal/mol

C[C:1](F)=[O:2].OO[CH:4]=[O:3] → C[C@@:1]1(F)[O:2][C@H:4](OO)[O:3]1 ([2+2] cycloaddition): formed C1-O3, O2-C4; reaction energy 15.2 kcal/mol

C[C:1](F)=[O:2].O=[CH:3][O:4]O → C[C:1](F)([O:2][CH:3]=O)[O:4]O (two become one): broken C3-O4; formed C1-O4, O2-C3; reaction energy 1.1 kcal/mol

C[C:1](=O)[F:2].O=[CH:3][O:4]O → C[C:1](=O)[O:4]O.O=[CH:3][F:2] (exchange): broken C1-F2, C3-O4; formed C1-O4, F2-C3; reaction energy 0.1 kcal/mol